Computed reactions and their energies (electronic energies, gas phase; products apart; closed-shell steps only; machine-learned potential, ±3 kJ/mol)

Reactions of N=C1COC(Cl)=NC1=O
1. OC12N=C(Cl)OCC1=N2; energy change 211 kJ/mol
2. C=C=N.O=C=NC(=O)Cl; energy change 61 kJ/mol
3. O=C1COC(Cl)=N1.[C-]#[NH+]; energy change 91 kJ/mol
4. Nc1coc(Cl)nc1=O; energy change -43 kJ/mol
5. N=C(C=O)C(=O)/N=C/Cl; energy change 50 kJ/mol
6. CO/C(Cl)=N\C(=O)C#N; energy change 45 kJ/mol